Calculated start, saddle point and product (electronic energies, gas phase; machine-learned potential, ±1.8 kJ/mol)

CNOCPC → C=PC.CNO

Reactant (Å):
C 1.03 -2.01 1.44
N 0.89 -1.53 0.08
O 0.31 -0.21 0.15
C -0.99 -0.26 -0.40
P -1.77 1.40 -0.39
C -0.46 2.38 -1.23
H 1.53 -1.29 2.10
H 0.04 -2.23 1.84
H 1.61 -2.93 1.41
H 1.82 -1.33 -0.29
H -1.63 -0.94 0.19
H -0.96 -0.63 -1.42
H -1.44 1.72 0.94
H -0.68 3.44 -1.12
H -0.47 2.14 -2.29
H 0.53 2.17 -0.82

Transition state (Å), 238 kJ/mol above it:
C 0.54 -1.63 1.95
N 1.13 -1.51 0.62
O 0.62 -0.30 -0.00
C -0.77 -0.37 -0.88
P -1.50 1.17 -0.32
C -0.72 2.34 -1.54
H 0.70 -0.75 2.57
H -0.53 -1.82 1.85
H 1.00 -2.50 2.42
H 2.12 -1.32 0.69
H -1.23 -1.28 -0.50
H -0.41 -0.48 -1.89
H 0.12 0.53 0.56
H -0.82 3.35 -1.15
H -1.23 2.31 -2.50
H 0.34 2.15 -1.70

Product (Å), at 59 kJ/mol:
C 0.83 -1.85 1.61
N 1.56 -0.89 0.79
O 1.07 -0.98 -0.55
C -1.98 0.28 -0.61
P -1.30 1.63 0.10
C -0.12 2.21 -1.20
H -0.26 -1.71 1.60
H 1.07 -2.86 1.26
H 1.19 -1.75 2.64
H 1.33 0.05 1.10
H -2.75 -0.27 -0.08
H -1.72 -0.08 -1.60
H 0.10 -0.89 -0.49
H 0.72 2.71 -0.73
H -0.62 2.92 -1.85
H 0.25 1.37 -1.79

Changing bonds at start, saddle and product (Å; atoms numbered as listed): O3–C4 1.42, 1.64, 3.30; P5–H13 1.41, 1.95, 2.95; O3–H13 2.73, 1.12, 0.97